Computed reactions and their energies (gas phase, no zero-point energy; products apart; from a machine-learned potential, ±0.7 kcal/mol)

C/C=C(/CN)COC(N)O
  C/C=C(/CN)CO.NC=O   ΔE -1.5 kcal/mol
  C/C=C(/CN)COC=N.O   ΔE 8.7 kcal/mol  (loss of water)
  CC[C@@]1(CN)CO[C@H](N)O1   ΔE -11.9 kcal/mol
  C/C=C(/CN)CO.N=CO   ΔE 9.2 kcal/mol
  CC[C@@]1(CN)CO[C@@H](O)N1   ΔE -13.3 kcal/mol
  C=CC(=C)CN.NC(O)O   ΔE 12.4 kcal/mol